Calculated reactions (electronic energies, gas phase; relative to separate molecules; closed-shell steps only)

product, barrier (kJ/mol)

# CCC#C/C=C(\C=O)C(C)C
CC(C)C(C=O)C=C=C1CC1	371 ± 2
# C=COC(=O)F.CS/C(C)=C\S
CS[C@@](C)(C=S)[C@@H](C)OC(=O)F	109 ± 4  (addition)
# C=C[Si](C)(C)C.[CH2-][S+](C)C
[CH2-]C(C[S+](C)C)[Si](C)(C)C	133 ± 3  (addition)
# C=C=C(N)C#CC
C=CC(=N)C#CC	204 ± 2  ([1,3] hydrogen shift)
C=C=C1C(C)=C1N	222 ± 3
C=C=C=C(N)C=C	241 ± 2  ([1,5] hydrogen shift)
C=C=C=C([NH3+])[C-]=C	276 ± 2  ([1,5] hydrogen shift)
C=C1C(=N)C=C1C	357 ± 9